Calculated barriers (electronic energies, gas phase; relative to separate molecules; closed-shell steps only)

C/[N:3]=C/C=[CH2:2].C[C@@H]1[C@@]2(NS2)[CH2:1]1 → C[C@@H]1[C@@]2(NS2)[C@H:1]1[CH2:2]/C=C/[NH:3]C (addition): broken C1–H4; formed C1–C2, H4–N3; Ea = 305 ± 9 kJ/mol


CC([CH:2]=[CH2:1])[C:3]#C/N=[CH:4]/C → C[C@@H]1[C@@H:2]2[CH2:1][C@@H:4](C)N=C=[C:3]12 (rearrangement): formed C1–C4, C2–C3; Ea = 178 ± 3 kJ/mol

C=C[CH:1](C)[C:2]#C/N=C/C → C=C/[C:1](C)=[CH:2]\[C]/N=C\C ([1,2] hydrogen shift): broken C1–H3; formed C2–H3; Ea = 258 ± 3 kJ/mol

C=CC([CH3:1])[C:2]#C/N=[CH:3]/C → C=CC1[CH2:1][C:2]1=C=N[CH2:3]C (rearrangement): broken C1–H4; formed C1–C2, C3–H4; Ea = 341 ± 3 kJ/mol


CNC(=[S:1])[CH2:2]S.C[CH:3]=[C:4]=C1CS1 → CN/C([S:1]/[C:4](=C1/CS1)[CH2:3]C)=[CH:2]\S (addition): broken C2–H5; formed S1–C4, H5–C3; Ea = 124 ± 4 kJ/mol

CNC(=S)C[SH:1].C[CH:2]=[C:3]=C1CS1 → CNC(=S)C[S:1]/[C:3](=C1/CS1)[CH2:2]C (addition): broken S1–H4; formed S1–C3, H4–C2; Ea = 191 ± 9 kJ/mol


C=C(C1CO[C:2]1=[CH2:3])[NH2:1] → C=C1[C@H]2CO[C@@:2]2([CH3:3])[NH:1]1 (rearrangement): broken N1–H4; formed N1–C2, C3–H4; Ea = 233 ± 2 kJ/mol

NC(=[CH2:1])[CH:2]1CO[C:3]1=[CH2:4] → N/C([CH3:1])=[CH:2]\CO[C:3]#[CH:4] (rearrangement): broken C2–C3, C4–H5; formed C1–H5; Ea = 273 ± 2 kJ/mol

C=C1OCC1C(=[CH2:1])[NH2:2] → C=C1OCC1C([CH3:1])=[NH:2] ([1,3] hydrogen shift): broken N2–H3; formed C1–H3; Ea = 278 ± 2 kJ/mol

C=C(N)[CH:1]1[CH2:2][O:3][C:4]1=C → C=C(N)[CH:1]=[C:4]=C.[CH2:2]=[O:3] (retro-[2+2] cycloaddition): broken C1–C2, O3–C4; Ea = 327 ± 2 kJ/mol

C=C(N)C1C[O:1][C:2]1=[CH2:3] → C=C(N)C(C[OH:1])[C:2]#[CH:3] (rearrangement): broken O1–C2, C3–H4; formed O1–H4; Ea = 366 ± 2 kJ/mol


C=C=C(C)C[CH:1]([CH2:2]C)[NH:3]C → C=C=C(C)C/[CH:1]=[CH:2]/C.C[NH2:3] (loss of methylamine): broken C1–N3, C2–H4; formed N3–H4; Ea = 316 ± 3 kJ/mol

CC[CH:3](CC(C)=[C:2]=[CH2:1])NC → CC[C:3]1(NC)CC(C)=[C:2]1[CH3:1] (rearrangement): broken C3–H4; formed C1–H4, C2–C3; Ea = 367 ± 3 kJ/mol

C=[C:1]=C(C)[CH2:2][CH:3](CC)[NH:4][CH3:5] → C=[C:1](C(C)=[CH2:2])[CH3:5].CC[CH:3]=[NH:4] (fragmentation): broken C2–C3, N4–C5; formed C1–C5; Ea = 377 ± 3 kJ/mol

C=C=C(C)[CH2:1][CH:2](CC)[NH:3]C → C=C=C(C)[CH3:1].CC/[CH:2]=[N:3]\C (fragmentation): broken C1–C2, N3–H4; formed C1–H4; Ea = 425 ± 3 kJ/mol

C=C=C(C)C[CH:1]([CH2:2]C)[NH:3]C → C=C=C(C)C/[CH:1]=[N:3]/C.C[CH3:2] (loss of ethane): broken C1–C2, N3–H4; formed C2–H4; Ea = 431 ± 3 kJ/mol

CCC(CC(C)=[C:2]=[CH2:1])[NH:3]C → CCC1CC(C)=[CH:2][CH2:1][N:3]1C (rearrangement): broken N3–H4; formed C1–N3, C2–H4; Ea = 446 ± 3 kJ/mol


C=CC#CS/C=C(/[OH:1])[NH:2]CC → C=CC#CS/C=C(/[O-:1])[NH2+:2]CC ([1,3] hydrogen shift): broken O1–H3; formed N2–H3; Ea = 142 ± 3 kJ/mol

C=CC#[C:1][S:2]/C=C(/O)[NH:3]CC → C=CC#[CH:1].CC/[N:3]=C(\O)C=[S:2] (fragmentation): broken C1–S2, N3–H4; formed C1–H4; Ea = 176 ± 4 kJ/mol

CCN/[C:4](O)=[CH:3]\S[C:2]#CC=[CH2:1] → CCN[C@:4]1(O)[CH2:1]C=C=[C:2]2S[C@@H:3]21 (rearrangement): formed C1–C4, C2–C3; Ea = 272 ± 3 kJ/mol

C=CC#CS/C=C(/O)[NH:1][CH2:2][CH3:3] → C=CC#CS/C=C(/O)[NH2:1].[CH2:2]=[CH2:3] (loss of ethylene): broken N1–C2, C3–H4; formed N1–H4; Ea = 337 ± 3 kJ/mol


CC#CC[CH2:1]C(N)=[NH:2] → CC#CC[CH:1]=C(N)[NH2:2] ([1,3] hydrogen shift): broken C1–H3; formed N2–H3; Ea = 279 ± 2 kJ/mol

C[C:1]#[C:2]CCC(=N)[NH2:3] → C/[CH:1]=[C:2]1/CCC(=N)[NH:3]1 (rearrangement): broken N3–H4; formed C1–H4, C2–N3; Ea = 354 ± 2 kJ/mol

C[C:1]#[C:2]CCC(=[NH:3])[NH2:4] → C[C:1]1=[CH:2]CCC(=[NH:4])[NH:3]1 (rearrangement): broken N4–H5; formed C1–N3, C2–H5; Ea = 360 ± 2 kJ/mol

CC#CC[CH2:1][C:2](=N)[NH2:3] → CC#CC[CH3:1].N=[C:2]=[NH:3] (fragmentation): broken C1–C2, N3–H4; formed C1–H4; Ea = 411 ± 2 kJ/mol


CC(CO)SC/C(=[N:1]\C)[PH2:2] → CC(CO)SCC([NH:1]C)=[PH:2] ([1,3] hydrogen shift): broken P2–H3; formed N1–H3; Ea = 169 ± 3 kJ/mol

CC(CO)SC/[C:2](=[N:1]\C)[PH2:3] → C[C@@H](CO)SC[C@H:2]1[N:1](C)[PH:3]1 (rearrangement): broken P3–H4; formed N1–P3, C2–H4; Ea = 241 ± 9 kJ/mol

C/N=[C:1](/[PH2:2])[CH2:3]SC(C)CO → CC(CO)S[CH3:3].CN=[C:1]=[PH:2] (fragmentation): broken C1–C3, P2–H4; formed C3–H4; Ea = 367 ± 3 kJ/mol

CC(SC/[C:2](P)=[N:1]\C)[CH2:3]O → C[C@@H]1SC[C@:2](P)([NH:1]C)[C@H:3]1O (rearrangement): broken C3–H4; formed N1–H4, C2–C3; Ea = 371 ± 3 kJ/mol

C/N=C(/P)C[S:1][CH:2](CO)[CH3:3] → C/N=C(/P)C[S:1][CH2:3][CH2:2]CO (rearrangement): broken S1–C2, C3–H4; formed S1–C3, C2–H4; Ea = 392 ± 3 kJ/mol